Computed reactions and their energies (gas phase, no zero-point energy; products apart; machine-learned potential, ±0.02 eV)

reaction, reaction energy (eV)
C=CCC(C)(Cl)CC>>C=C/C=C(\C)CC.Cl,0.71
C=CCC(C)(Cl)CC>>C=C/C=C(/C)CC.Cl,0.70
C=CCC(C)(Cl)CC>>C=CCC(=C)CC.Cl,0.94
C=CCC(C)(Cl)CC>>C=CC/C(C)=C/C.Cl,0.87
C=CCC(C)(Cl)CC>>C/C=C(/C)Cl.C=CC,1.00
C=CCC(C)(Cl)CC>>C/C=C(\C)Cl.C=CC,1.06
C=CCC(C)(Cl)CC>>C=C(Cl)CC.C=CC,1.11
C=CCC(C)(Cl)CC>>C=C[C@H](Cl)[C@@H](C)CC,0.13